Loss of hydrogen, calculated (gas phase, electronic energies; products apart; closed-shell steps only)

(reaction energy; kJ/mol)
CC(C)CO → CC(C)=CO.[H][H]: 130 ± 1
CC(C)(C)CC(Br)CO → CC(C)(C)CC(Br)C=O.[H][H]: 115 ± 3
CSC/N=C(\C)S → C=C(S)/N=C\SC.[H][H]: 150 ± 2
CC(CO)C(F)F → CC(C=O)C(F)F.[H][H]: 111 ± 2
BO[C@@H](N)[C@H](C)S → C[C@@H]1SBO[C@H]1N.[H][H]: -50 ± 2
NCCC(CO)CO → NCCC(C=O)CO.[H][H]: 109 ± 2
C[Si](C)(C)CCCO → C[Si](C)(C)CCC=O.[H][H]: 98 ± 2
CNCC(F)CN[SiH3] → CN[C@@H]1[SiH2]NC[C@H]1F.[H][H]: 61 ± 2
C=C(C)CCCO → C=C(C)CCC=O.[H][H]: 102 ± 1
NC(CO)C[SiH3] → NC1CO[SiH2]C1.[H][H]: -35 ± 2
OCCC[SiH3] → C1CO[SiH2]C1.[H][H]: -45 ± 2
CC([SiH3])CO → CC([SiH3])C=O.[H][H]: 91 ± 1
CCC(CO)CO → CCC(C=O)CO.[H][H]: 104 ± 1
ClC1N=NC[SiH2]O1 → ClC1=NN=C[SiH2]O1.[H][H]: 111 ± 2
CN/C=C(\C)N → C=C(N)/C=N/C.[H][H]: 93 ± 2